Loss of carbon dioxide: 6 computed examples (gas phase, no zero-point energy; relative to separate molecules; products apart, ions in contact; closed-shell steps only; machine-learned potential, ±0.02 eV)

(barrier, reaction energy; eV)
- O=C(O)CC/C(O)=[O+]/CS → CC/C(O)=[O+]/CS.O=C=O: 3.80, -0.05
- O=C(O)CC1CS1.c1c[nH]cn1 → CC1CS1.O=C=O.c1c[nH]cn1: 1.94, -0.25
- O=C(O)CC1CS1 → CC1CS1.O=C=O: 3.39, -0.25
- O=C(O)CC1CS1 → C=CCS.O=C=O: 2.00, -0.03
- O=C(O)C1CS1 → O=C=O.[CH-]1C[SH+]1: 2.37, +2.48
- Cl.O=C(O)C1CS1 → C1CS1.Cl.O=C=O: 2.13, -0.21